Easiest reactions found, calculated (electronic energies, gas phase; relative to the pair in contact; machine-learned potential, ±1.7 kJ/mol)

From CC(=O)OCC#C[O-].CO
* COC(C)([O-])OCC=C=O, reaction energy +35 kJ/mol; Ea = 70 kJ/mol  (addition)
* CO/C([O-])=C/COC(C)=O, reaction energy -97 kJ/mol; Ea = 110 kJ/mol  (addition)